Loss of hydrogen, calculated barrier (electronic energies, gas phase; closed-shell steps only)

barrier in kcal/mol
NOC/C(O)=C/S | NOCC(=O)C=S.[H][H] | 63.5 ± 0.5
CN(CBr)C(=O)CO | CN(CBr)C(=O)C=O.[H][H] | 98.3 ± 0.6
CC(C)(C)C(C)(C)F | CC(C)(F)C1(C)CC1.[H][H] | 117.3 ± 2.1
NC1=C(F)COCC1 | N=C1CCOC=C1F.[H][H] | 90.5 ± 0.6
CNCC(C)(C)P | C/N=C/C(C)(C)P.[H][H] | 102.5 ± 0.5
C=C=C(O)CCS | C#CC(=O)CCS.[H][H] | 72.8 ± 0.5